[1,5] shift of a group, calculated barrier and reaction energy (electronic energies, gas phase; closed-shell steps only; machine-learned potential)

barrier, reaction energy in kcal/mol
- CC12C=C1C(=S)CC2 → CC1=CC2=C(CC1)S2: 17.6 ± 0.6, -10.2 ± 0.6
- CCC1C=CC(N)=C1 → CCC1C=CC=C1N: 51.4 ± 0.6, -0.3 ± 0.6
- C=C/C(=C\C(N)O)CC → CCC(=C/CO)/C=C/N: 52.8 ± 0.6, 0.9 ± 0.6
- CC1C=C(N)C=N1 → Cn1ccc(N)c1: 52.9 ± 0.5, -3.3 ± 0.5
- NC(=O)N=C=NC1=CCC1 → N#C/N=C1/CCC1C(N)=O: 53.2 ± 0.7, -13.9 ± 0.7
- O=C=C1C=CC(F)CC1 → O=C(F)C1=CC=CCC1: 59.9 ± 0.6, -20.2 ± 0.6
- CC1=CC(C)(C)CN=C1C → CC1=CC(C)=C(C)N(C)C1: 67.9 ± 0.7, 11.6 ± 0.7
- CC(=O)C#CC1(C)CC1 → CC1=C=C=C(C)OCC1: 68.4 ± 2.0, 26.2 ± 0.4
- NC(=O)N=C=NC1=CCC1 → N#C/N=C1\CCC1C(N)=O: 71.1 ± 0.7, -12.9 ± 0.7
- C=C1N=C(N)N(C)C1Cl → C/N=C(N)/N=C1/CC1Cl: 71.9 ± 0.6, 43.4 ± 0.7
- CC1N=CN=C=C1C=O → CC1C#CN=CN1C=O: 74.7 ± 0.7, 20.0 ± 0.6
- CC(=S)C1=C(Br)C1C → CS/C(C)=C1C=C\1Br: 77.3 ± 0.6, 14.7 ± 0.6